Calculated barriers (gas phase, electronic energies; relative to the pair in contact; machine-learned potential, ±0.6 kcal/mol)

# N=COC(F)(F)F.[Br-]
  Br.C#N.[O-]C(F)(F)F   Ea = 23 kcal/mol
  N=CBr.[O-]C(F)(F)F   Ea = 32 kcal/mol
  FC(F)(F)Br.N=C[O-]   Ea = 86 kcal/mol